Computed reactions and barriers (gas phase, electronic energies; reactants and products apart; closed-shell steps only)

CO[CH:2]([O:1]C)[CH:3](C)C → CO[CH:2]=[C:3](C)C.C[OH:1] (loss of methanol): broken O1–C2, C3–H4; formed O1–H4; Ea = 69 ± 1 kcal/mol   ΔE 21 ± 1 kcal/mol

CO[CH:1](C(C)C)[O:2][CH3:3] → CO[C:1](C(C)C)=[O:2].[CH4:3] (loss of methane): broken C1–H4, O2–C3; formed C3–H4; Ea = 89 ± 2 kcal/mol   ΔE -19 ± 1 kcal/mol

CC(C)C(O[CH3:1])[O:2][CH3:3] → CC(C)C(O[CH2:1][CH3:3])[OH:2] (rearrangement): broken C1–H4, O2–C3; formed C1–C3, O2–H4; Ea = 112 ± 2 kcal/mol   ΔE -14 ± 1 kcal/mol

* * *

C/N=[C:1]1/C(C)(C)C[CH2:3][O:2]1 → C/N=[CH:1]/C(C)(C)C[CH:3]=[O:2] (rearrangement): broken C1–O2, C3–H4; formed C1–H4; Ea = 83 ± 1 kcal/mol   ΔE 13 ± 1 kcal/mol

C/N=C1/C(C)(C)[CH2:3][CH2:2][O:1]1 → C/N=C(/C(C)(C)[CH:3]=[CH2:2])[OH:1] (rearrangement): broken O1–C2, C3–H4; formed O1–H4; Ea = 85 ± 1 kcal/mol   ΔE 13 ± 1 kcal/mol

* * *

CNN1SC=C1C[NH2:3].O=C(Cl)C1=[N:2][S:1]1 → CNN1SC=C1C[NH2+:3]/[N:2]=C(\C(=O)Cl)[S-:1] (two become one): broken S1–N2; formed N2–N3; Ea = -2 ± 1 kcal/mol   ΔE -22 ± 1 kcal/mol

* * *

C[S:1][CH:2](N)/C(=N\[SH:3])N[SiH3] → C[SH:1].N/[CH:2]=C(\N=[S:3])N[SiH3] (loss of methanethiol): broken S1–C2, S3–H4; formed S1–H4; Ea = 34 ± 1 kcal/mol   ΔE 29 ± 1 kcal/mol

CSC(N)/C(N[SiH3])=[N:1]\[SH:2] → CSC(N)/C(=[NH+]/[SiH3])[NH:1][S-:2] ([1,2] hydrogen shift): broken S2–H3; formed N1–H3; Ea = 46 ± 1 kcal/mol   ΔE -1 ± 1 kcal/mol

CSC(N)/C(=[N:1]\S)[NH:2][SiH3] → CSC(N)/C([NH:1]S)=[N:2]\[SiH3] ([1,3] hydrogen shift): broken N2–H3; formed N1–H3; Ea = 48 ± 1 kcal/mol   ΔE 4 ± 1 kcal/mol

C[S:1][CH:2](/C(=N\S)N[SiH3])[NH2:3] → C[SH:1].[SiH3]N/C(=N/S)[CH:2]=[NH:3] (loss of methanethiol): broken S1–C2, N3–H4; formed S1–H4; Ea = 52 ± 1 kcal/mol   ΔE 23 ± 1 kcal/mol

CSC(N)/[C:1](=N\[SH:2])N[SiH3] → CS[C@@H](N)[C@H:1](N=[S:2])N[SiH3] ([1,3] hydrogen shift): broken S2–H3; formed C1–H3; Ea = 77 ± 2 kcal/mol   ΔE 29 ± 2 kcal/mol

CS[CH:1](N)/[C:2](=N\S)[NH:3][SiH3] → CS[CH2:1]N.[SiH3][N:3]=[C:2]=NS (fragmentation): broken C1–C2, N3–H4; formed C1–H4; Ea = 101 ± 1 kcal/mol   ΔE 25 ± 1 kcal/mol